Easiest reactions found, calculated (gas phase, electronic energies; relative to separate molecules; products apart, ions in contact; closed-shell steps only; from a machine-learned potential)

From CC1(C)C=CC(C)(F)C1=O
→ C=C1C=CC(C)(C)C1=O.F: activation energy 54 ± 1 kcal/mol; reaction energy +8 ± 1 kcal/mol  (loss of hydrogen fluoride)
→ CC(=O)/C(C)=C\C=C(/C)F: activation energy 64 ± 1 kcal/mol; reaction energy +12 ± 1 kcal/mol


From C/C=N/C(=O)F.O=C(F)C(=O)CCN=S
→ CC(/N=C(/F)OC(=O)CCN=S)C(=O)F: activation energy 51 ± 2 kcal/mol; reaction energy -17 ± 2 kcal/mol


From CN/C(=C(/C)CS)C(N)Br
→ CN/C(C=[NH2+])=C(/C)CS.[Br-]: activation energy 16 ± 1 kcal/mol; reaction energy +10 ± 1 kcal/mol  (dissociation)


From C=C[C@@H](Cl)[C@@H](N)C=O
→ N/C=C/OC/C=C\Cl: activation energy 46 ± 1 kcal/mol; reaction energy +19 ± 1 kcal/mol  ([3,3] sigmatropic shift)
→ C/C=C/Cl.N=CC=O: activation energy 46 ± 1 kcal/mol; reaction energy +20 ± 1 kcal/mol
→ C=C/C=C(\N)C=O.Cl: activation energy 49 ± 1 kcal/mol; reaction energy +2 ± 1 kcal/mol  (loss of hydrogen chloride)
→ C[C@@H]1[C@@H](Cl)[C@@]1(N)C=O: activation energy 65 ± 1 kcal/mol; reaction energy +2 ± 1 kcal/mol
→ C=CC(Cl)/C(N)=C\O: activation energy 71 ± 1 kcal/mol; reaction energy +7 ± 1 kcal/mol  ([1,3] hydrogen shift)
→ C/C=C/Cl.NC=C=O: activation energy 73 ± 1 kcal/mol; reaction energy +28 ± 1 kcal/mol


From CNC1(C)C=CN(C)CS1
→ CN/C(C)=C\C=[N+](\C)C[S-]: activation energy 38 ± 1 kcal/mol; reaction energy +29 ± 1 kcal/mol  (ring opening)
→ C=N.CC1=CCN(C)CS1: activation energy 59 ± 1 kcal/mol; reaction energy +19 ± 1 kcal/mol
→ C/N=C(\C)C/C=[N+](/C)C[S-]: activation energy 62 ± 1 kcal/mol; reaction energy +29 ± 1 kcal/mol


From C/C=C(/Cl)C(/C=C(/C)Cl)CC
→ C=C[C@@]1(Cl)[C@@H]([C@H](C)Cl)[C@@H]1CC: activation energy 46 ± 1 kcal/mol; reaction energy +9 ± 1 kcal/mol
→ C=C=CC(CC)/C(Cl)=C\C.Cl: activation energy 69 ± 1 kcal/mol; reaction energy +34 ± 1 kcal/mol  (loss of hydrogen chloride)


From C=C=C(C(C)C)C(N)N
→ CC#CC(C)C.N=CN: activation energy 44 ± 1 kcal/mol; reaction energy +6 ± 1 kcal/mol
→ C=C=C(C=N)C(C)C.N: activation energy 57 ± 1 kcal/mol; reaction energy +9 ± 1 kcal/mol  (loss of ammonia)
→ C=C[C@@]1(C(N)N)C[C@H]1C: activation energy 59 ± 2 kcal/mol; reaction energy -4 ± 1 kcal/mol
→ C=CC.CC#CC(N)N: activation energy 60 ± 1 kcal/mol; reaction energy +24 ± 1 kcal/mol  (loss of propene)


From BC(=C(C)C)N(S)C(S)CF
→ CC(C)=C1[BH2-]S[NH+]1C(S)CF: activation energy 37 ± 1 kcal/mol; reaction energy -5 ± 1 kcal/mol
→ B[C@@H]1N(S)[C@@H](CF)SC1(C)C: activation energy 46 ± 1 kcal/mol; reaction energy -10 ± 1 kcal/mol
→ BC(=C(C)C)N(S)C(=C)S.F: activation energy 68 ± 1 kcal/mol; reaction energy +10 ± 1 kcal/mol  (loss of hydrogen fluoride)


From B/C(C)=C(\C)N(C)C
→ CC1[BH-]2C1(C)[N+]2(C)C: activation energy 50 ± 1 kcal/mol; reaction energy +7 ± 1 kcal/mol
→ [BH2-]=C(C)C(=C)[NH+](C)C: activation energy 67 ± 1 kcal/mol; reaction energy +37 ± 1 kcal/mol  ([1,3] hydrogen shift)


From C#CCC1(OC)C=C([O-])OC1=O
→ C#CC/C(=C/C(=O)[O-])C(=O)OC: activation energy 18 ± 1 kcal/mol; reaction energy -4 ± 1 kcal/mol


From CCC/C=C1\CC1C
→ C/C=C(C)\C=C/CC: activation energy 57 ± 2 kcal/mol; reaction energy -18 ± 1 kcal/mol
→ C=CC/C=C/CCC: activation energy 67 ± 1 kcal/mol; reaction energy -14 ± 1 kcal/mol
→ CCC=C=CCCC: activation energy 72 ± 1 kcal/mol; reaction energy -5 ± 1 kcal/mol


From CN1CCC(=C=C=S)CN1
→ C[N+]1=NCC(C#C[S-])CC1: activation energy 59 ± 2 kcal/mol; reaction energy +23 ± 2 kcal/mol  (hydrogen shift)
→ CN1CCC2(C=C=S)CN12: activation energy 59 ± 1 kcal/mol; reaction energy +5 ± 1 kcal/mol
→ C[N+]1=NCC(=C=C[S-])CC1: activation energy 62 ± 1 kcal/mol; reaction energy +32 ± 2 kcal/mol  ([1,5] hydrogen shift)
→ S=C=CC12CCN(C1)NC2: activation energy 74 ± 1 kcal/mol; reaction energy -15 ± 1 kcal/mol
→ C=NCCC(=C=C=S)CN: activation energy 74 ± 1 kcal/mol; reaction energy -7 ± 1 kcal/mol